[1,5] shift of a group: 12 computed examples (gas phase, electronic energies; closed-shell steps only; from a machine-learned potential)

(reaction energy; kcal/mol)
[BH3-]/[O+]=C/C=C\CC | [BH3-][O+](C)/C=C\C=C | 22.0 ± 0.5
C=CC#CC(=N)ON | N=C=C=C=CCON | 25.6 ± 0.6
C=C=N/C(N)=N\C(C)=O | C=C(C)/N=C(/N)N=C=O | -19.0 ± 0.6
C=C(Cl)C#CC1(N)OC1(C)C | CC1(C)OCC(Cl)=C=C=C1N | 14.8 ± 0.8
C=C1C=C(F)CP1C | C=C(F)/C=C1/CP1C | 29.1 ± 0.6
O=C(C=S)N=C1CC1 | C=C1COC(C=S)=N1 | -27.7 ± 0.6
CC(F)(/N=C\C#CCl)N1CN1 | CC(Cl)=C=C/N=C(\F)N1CN1 | -11.7 ± 0.8
F[C@H](CCl)[C@@H](Cl)C#CN=S | FC(C=C=C=NSCl)CCl | -17.9 ± 2.1
CC/N=C(\C=C\N)CO | C=N/C(=C\C(C)N)CO | 13.0 ± 0.6
SC1=C2CC2=C=C1Br | SC1=C=C(Br)C2=C1C2 | 1.8 ± 0.6
CC1=C(F)N=NC(C)C1 | CC1(C)CC=NN=C1F | -8.9 ± 0.6
C/C(=N\C=S)C1(N)CO1 | CC1=C(N)COSC=N1 | -2.3 ± 0.6